Easiest reactions found, calculated (gas phase, no zero-point energy; products in contact; closed-shell steps only; from a machine-learned potential)

reaction, barrier, reaction energy (kcal/mol)
C=[N+](C)CC1CO1>>C=[N+](C)/C=C\CO  63.1 ± 0.5  -12.8 ± 0.5
C=[N+](C)CC1CO1>>C=NCC1C[O+]1C  67.3 ± 0.5  29.5 ± 0.5
C=[N+](C)CC1CO1>>C1C2C[O+]12.C=NC  72.6 ± 0.5  63.5 ± 0.5
C=[N+](C)CC1CO1>>C=[N+]([CH2-])CC1C[OH+]1  76.6 ± 0.5  69.1 ± 0.5
C=[N+](C)COC(C)=O>>CC1=[O+]CN(C)CO1  10.8 ± 0.6  6.5 ± 0.6
C=[N+](C)COC(C)=O>>C=C=O.C=[N+](C)CO  50.2 ± 0.6  30.4 ± 0.6
C=[N+](C)COC(C)=O>>C=[N+]1COC(C)(O)C1  62.6 ± 0.7  6.8 ± 0.6
C=[N+](C)COC(C)=O>>C=NCO/C(C)=[O+]\C  72.9 ± 0.6  23.9 ± 0.6
C=[N+](C)COC(C)=O>>C=NC[O+](C)C(C)=O  76.7 ± 0.6  42.5 ± 0.6
C=[N+](C)CC1CC1>>C[N+]12CCCC1C2  39.9 ± 0.5  -18.4 ± 0.5
C=[N+](C)CC1CC1>>C=CC1C[N+]1(C)C  57.5 ± 0.6  4.0 ± 0.5
C=[N+](C)CC1CC1>>C=C1CC1.C=[NH+]C  76.0 ± 0.5  31.1 ± 0.5
C=[N+](C)CC1CC1>>C.C=[N+]=CC1CC1  96.9 ± 0.6  23.3 ± 0.5
C=[N+](C)CC(F)(F)F>>C=[N+](C)C=C(F)F.F  77.0 ± 0.6  22.5 ± 0.6
C=[N+](C)CC(F)(F)F>>C=NC[C+](F)F.CF  80.7 ± 0.6  65.1 ± 0.6
C=[N+](C)CC(F)(F)F>>C=[N+](C)C(F)(F)CF  86.8 ± 0.6  14.1 ± 0.6
C=[N+](C)CC(F)(F)F>>C=[N+]1CC(F)(F)C1.F  96.9 ± 0.6  19.8 ± 0.6
C=[N+](C)COC(F)(F)F>>C=[N+](C)CF.O=C(F)F  38.4 ± 0.6  3.2 ± 0.6
C=[N+](C)COC(F)(F)F>>C=NC[O+](C)C(F)(F)F  72.9 ± 0.6  44.8 ± 0.6
C=[N+](C)COC(F)(F)F>>C=NC[O+]=C(F)F.CF  83.8 ± 0.6  53.9 ± 0.6
C=[N+](C)COC(F)(F)F>>C=[N+](C)C(F)(F)OCF  88.9 ± 0.6  9.8 ± 0.6
C=[N+](C)CC(C)C>>C=CC.C=[N+](C)C  43.9 ± 0.5  22.8 ± 0.5
C=[N+](C)CC(C)C>>C=[N+](C)C(C)CC  59.2 ± 0.5  -1.5 ± 0.5
C=[N+](C)CC(C)C>>C=C(C)C.C=[NH+]C  62.4 ± 0.5  17.2 ± 0.5
C=[N+](C)CC(C)C>>CC(C)C=[N+](C)C  77.6 ± 0.5  -6.1 ± 0.5
C=[N+](C)CC1CCC1>>C=[N+](C)C1CCCC1  50.1 ± 0.6  -20.6 ± 0.6
C=[N+](C)CC1CCC1>>CCCC1C=[N+](C)C1  86.0 ± 0.6  -5.3 ± 0.6
C=[N+](C)CC1CCC1>>C1=CCC1.C=[N+](C)C  87.9 ± 2.1  29.2 ± 0.6
C=[N+](C)CS>>CN1C[SH+]C1  35.8 ± 0.4  30.2 ± 0.4
C=[N+](C)CS>>C=S.C=[NH+]C  46.3 ± 0.4  13.9 ± 0.3
C=[N+](C)CS>>C=NC[SH+]C  67.2 ± 0.4  18.2 ± 0.3
C=[N+](C)CS>>C[N+](C)=CS  71.5 ± 0.4  -11.5 ± 0.3
C=[N+](C)CCCl>>C=C[N+](=C)C.Cl  69.4 ± 0.4  15.5 ± 0.4
C=[N+](C)CCCl>>C=CCl.C=[NH+]C  75.2 ± 0.4  17.7 ± 0.4
C=[N+](C)CCCl>>C=[N+]1CCC1.Cl  96.2 ± 2.0  14.3 ± 0.4
C=[N+](C)CCCl>>C[NH+]1CC(Cl)C1  106.9 ± 0.4  5.0 ± 0.4
C=[N+](C)COC>>C=O.C=[N+](C)C  31.2 ± 0.4  0.4 ± 0.4
C=[N+](C)COC>>CN1C[O+](C)C1  41.8 ± 0.4  39.3 ± 0.4
C=[N+](C)COC>>COC=[N+](C)C  66.4 ± 0.5  -17.0 ± 0.4
C=[N+](C)COC>>C=NC[O+](C)C  68.3 ± 0.5  28.9 ± 0.4
C=[N+](C)COC>>C[N+]1=CCOC1.[H][H]  78.0 ± 0.4  16.2 ± 0.4
C=[N+](C)COC>>C[NH+]1CCOC1  83.8 ± 0.4  -13.6 ± 0.4
C=[N+](C)COC>>C=O.C[NH+]1CC1  91.3 ± 0.5  5.5 ± 0.4
C=[N+](C)CC#CC>>C=C=C1C[N+]1(C)C  54.8 ± 0.5  23.6 ± 0.5
C=[N+](C)CC#CC>>C=C=CC.C=[N+]=C  62.1 ± 0.5  37.8 ± 0.5
C=[N+](C)CC#CC>>C/C=C1/C=[N+](C)C1  78.1 ± 0.6  -15.9 ± 0.5
C=[N+](C)Cc1ccccc1>>CN1CC2=C[CH+]C=CC2C1  43.3 ± 0.7  31.1 ± 0.7
C=[N+](C)Cc1ccccc1>>C.C=[N+]=Cc1ccccc1  98.6 ± 0.8  22.3 ± 0.7